Easiest reactions found, calculated (electronic energies, gas phase; reactants and products apart; closed-shell steps only; machine-learned potential)

**C=C(CC(C)C)NCS**
* C/C(CC(C)C)=[NH+]\C[S-], barrier 97 ± 3 kJ/mol; reaction energy 68 ± 3 kJ/mol  ([1,5] hydrogen shift)
* C/C(CC(C)C)=[NH+]/C[S-], barrier 146 ± 3 kJ/mol; reaction energy 69 ± 3 kJ/mol  ([1,5] hydrogen shift)
* C=C(CC(C)C)[NH2+]C[S-], barrier 163 ± 3 kJ/mol; reaction energy 117 ± 3 kJ/mol  ([1,3] hydrogen shift)
* C=NC(=C)CC(C)C.S, barrier 195 ± 3 kJ/mol; reaction energy 87 ± 3 kJ/mol  (loss of hydrogen sulfide)

**N#C[C@@H]1N[C@H]1S.N/N=C/CO**
* N=N[C@@H](CO)C(=N)[C@@H]1N[C@H]1S, barrier 122 ± 3 kJ/mol; reaction energy -13 ± 3 kJ/mol  (addition)

**B1OC=CO1.CNCCCP**
* CNC(CCP)B1OC=CO1.[H][H], barrier 269 ± 3 kJ/mol; reaction energy 29 ± 3 kJ/mol

**C=C(NC)C(=S)C(C)N**
* CC(N)/C(S)=C1\CN1C, barrier 269 ± 9 kJ/mol; reaction energy 116 ± 3 kJ/mol
* C=C(NC)[C@@]1(S)C[C@@H]1N, barrier 277 ± 3 kJ/mol; reaction energy 54 ± 3 kJ/mol
* C/N=C(/C)C(=S)C(C)N, barrier 282 ± 3 kJ/mol; reaction energy 2 ± 3 kJ/mol  ([1,3] hydrogen shift)